Computed reactions, easiest found (gas phase, electronic energies; products apart; closed-shell steps only)

reaction, barrier, reaction energy (eV)
Br[C@]12CC[C@H]1C=N2 >> BrC1=NC=CCC1  1.62 ± 0.09  -1.47 ± 0.02
Br[C@]12CC[C@H]1C=N2 >> C=CC1(Br)C=CN1  2.93 ± 0.02  +0.17 ± 0.02
Br[C@]12CC[C@H]1C=N2 >> BrC1=CC=N1.C=C  2.97 ± 0.02  +2.52 ± 0.02
Br[C@]12CC[C@H]1C=N2 >> [C-]#[N+]C1(Br)CCC1  3.24 ± 0.02  -0.27 ± 0.02
CC(=O)SCCCl >> C=CCl.CC(O)=S  2.49 ± 0.02  +1.27 ± 0.02
CC(=O)SCCCl >> C=CSC(C)=O.Cl  2.71 ± 0.02  +0.85 ± 0.02
CC(=O)SCCCl >> CC(=S)OCCCl  2.74 ± 0.02  +0.59 ± 0.02
CC(=O)SCCCl >> C1CS1.CC(=O)Cl  2.84 ± 0.02  +1.02 ± 0.02
CC(=O)SCCCl >> CC1(Cl)OCCS1  2.95 ± 0.02  +0.38 ± 0.02
CC(=O)SCCCl >> C=C(O)SCCCl  3.08 ± 0.02  +0.92 ± 0.02
CC(=O)SCCCl >> CC(=O)SC(C)Cl  3.48 ± 0.02  +0.06 ± 0.02
CC(=O)SCCCl >> C=CCl.CC(=O)S  3.49 ± 0.02  +1.18 ± 0.02